Loss of hydrogen sulfide, calculated reaction energy and barrier (gas phase, electronic energies; products apart; closed-shell steps only; ±0.6 kcal/mol)

(reaction energy, barrier; kcal/mol)
N[C@H]1CCOC[C@]1(O)S>>NC1=C(O)COCC1.S  19.1  57.9
CN1CCC(S)(CN)S1>>CN1CC=C(CN)S1.S  23.0  57.2
C=C(CBr)C(=S)NCS>>C=NC(=S)C(=C)CBr.S  29.7  62.5
C/N=C(S)/C(=N\C)C(=O)O>>C=NC(=C=NC)C(=O)O.S  24.1  52.4
CC/C(NS)=C(\C)O>>CCC(=N)C(C)=O.S  -6.0  29.7
CCSC(O)S>>CCSC=O.S  1.5  39.3
CCC/C(=C(\C)S)P(N)S>>CCC/C(P=N)=C(\C)S.S  35.1  53.2
C=C(CBr)C(=S)NCS>>C=C(CBr)C1=NCS1.S  28.1  56.5
CC(C)(Cl)CCS>>C=CC(C)(C)Cl.S  21.9  74.5
CCN[C@H](C)[C@@H](C)S>>C=CC(C)NCC.S  22.5  69.6
CC[C@H](N)C#C[C@@](O)(S)CC>>CCC(=O)C#CC(N)CC.S  7.5  45.3
CCSN(C)C(C)(O)S>>CCSN(C)C(C)=O.S  -6.3  22.4